Computed reactions, easiest found (gas phase, no zero-point energy; reactants and products apart; from a machine-learned potential, ±0.6 kcal/mol)

Reactant: C=C1C=NC1C.[C-]#[N+]/N=C/C=C
Product: [CH]N(/N=C/C=C)C1N=C(C)C1=C
Barrier: 40.2 kcal/mol
Reaction energy: 3.5 kcal/mol

* * *

Reactant: C=C=C(C)ONCC
Product: C=CC(C)=O.CC=N
Barrier: 25.6 kcal/mol
Reaction energy: -49.4 kcal/mol

* * *

Reactant: CC(=O)C1=C(N)CC1
Product: C/C(O)=C1\CCC1=N
Barrier: 14.1 kcal/mol
Reaction energy: 5.5 kcal/mol

Reactant: CC(=O)C1=C(N)CC1
Product: C=C(N)C(=C)C(C)=O
Barrier: 36.4 kcal/mol
Reaction energy: 1.9 kcal/mol

Reactant: CC(=O)C1=C(N)CC1
Product: C=C(O)C1=C(N)CC1
Barrier: 66.9 kcal/mol
Reaction energy: 14.7 kcal/mol

Reactant: CC(=O)C1=C(N)CC1
Product: C.N=C1CCC1=C=O
Barrier: 72.6 kcal/mol
Reaction energy: 29.8 kcal/mol

Reactant: CC(=O)C1=C(N)CC1
Product: CCC(=C=N)C(C)=O
Barrier: 92.8 kcal/mol
Reaction energy: 3.3 kcal/mol

* * *

Reactant: N#CB1CO1.O=C(F)C(=O)F
Product: N#CB1OCC(F)(C(=O)F)O1
Barrier: 11.5 kcal/mol
Reaction energy: -75.3 kcal/mol

Reactant: N#CB1CO1.O=C(F)C(=O)F
Product: N#CB(F)OCC(=O)C(=O)F
Barrier: 22.7 kcal/mol
Reaction energy: -76.8 kcal/mol

Reactant: N#CB1CO1.O=C(F)C(=O)F
Product: N#CB(CF)OC(=O)C(=O)F
Barrier: 33.8 kcal/mol
Reaction energy: -39.2 kcal/mol

Reactant: N#CB1CO1.O=C(F)C(=O)F
Product: N#CC(F)(OB1CO1)C(=O)F
Barrier: 33.9 kcal/mol
Reaction energy: -16.4 kcal/mol

* * *

Reactant: CN(O)N/C=N/C=O
Product: CN=O.N=CNC=O
Barrier: 21.0 kcal/mol
Reaction energy: 0.1 kcal/mol

Reactant: CN(O)N/C=N/C=O
Product: C=NO.N=CNC=O
Barrier: 50.2 kcal/mol
Reaction energy: -12.8 kcal/mol

Reactant: CN(O)N/C=N/C=O
Product: C/N=N/C=N/C=O.O
Barrier: 51.1 kcal/mol
Reaction energy: -10.5 kcal/mol

* * *

Reactant: CC1OC=C1Cl.O=NC1C=CO1
Product: C[C@@H]1O[C@H](O/N=C2/C=CO2)[C@H]1Cl
Barrier: 26.2 kcal/mol
Reaction energy: -45.4 kcal/mol